Ring closure (ring of 4): 12 computed examples (electronic energies, gas phase; closed-shell steps only; from a machine-learned potential)

(reaction energy, barrier; kJ/mol)
C=N/C=C(/Cl)C(=C)SCO → C=C(SCO)C1(Cl)C=NC1: 45 ± 3, 182 ± 3
C/C(CN)=C(/N=N)C(C)N → C[C@H](N)C1=NN[C@]1(C)CN: -13 ± 3, 138 ± 3
C=C=C(C)C(=O)C(C)C → C=C1OC(C(C)C)=C1C: 58 ± 2, 179 ± 2
C=C=C(F)C(=O)C(=C)CBr → C=C(CBr)C1=C(F)C(=C)O1: 46 ± 3, 173 ± 3
C=C/C(CC(F)(F)F)=[O+]/COC → COC[O+]1CC=C1CC(F)(F)F: 110 ± 4, 192 ± 4
O=NS/C(Br)=N\C=C\O → O=NS[C@]1(Br)N=C[C@@H]1O: 47 ± 3, 153 ± 3
C=C(C)/C=C/OPCC → CCPOC1C=C(C)C1: 44 ± 3, 170 ± 3
C=N/C=C(/Cl)C(=C)SCO → C=NC1CC(SCO)=C1Cl: 32 ± 3, 185 ± 3
C=NOC(=C)C1=CC1 → C=NOC1=C2CC2C1: 107 ± 3, 275 ± 2
C=C1CCC(F)/C1=C\N → N[C@H]1CC2=C1[C@@H](F)CC2: 104 ± 3, 196 ± 3
C=C(F)C=C=CN=C=S → FC1=C/C(=C\N=C=S)C1: -31 ± 3, 150 ± 3
CC/C=C(/C=S)OC → CCC1SC=C1OC: 1 ± 2, 121 ± 2